Computed reactions and barriers (gas phase, electronic energies; relative to the pair in contact; products in contact)

N#Cc1c[cH:1]c(CF)c[cH:2]1.O=[N+:4]=[O:3]>>N#CC1=C[C@H:1]2C(CF)=C[C@@H:2]1[O:3][N+:4]2=O
formed C1-N4, C2-O3
barrier 49 ± 4 kJ/mol, energy change 5 ± 4 kJ/mol

FCCC#[N:1].O=[N+:2]=[O:3]>>FCCC#[N+:1][O-:3].[O+]#[N:2]
broken N2-O3; formed N1-O3
barrier 180 ± 2 kJ/mol, energy change 47 ± 2 kJ/mol

N#CC[CH2:1]F.O=[N+:2]=O>>N#CC[CH+:1]F.O=[NH+:2][O-]
broken C1-H3; formed H3-N2
barrier 213 ± 2 kJ/mol, energy change 158 ± 2 kJ/mol

FC[CH2:1]C#[N:2].O=[N+:3]=[O:4]>>O=[N+:3]([N:2]=C=[CH:1]CF)[OH:4]
broken C1-H5; formed N2-N3, H5-O4
barrier 235 ± 3 kJ/mol, energy change 133 ± 2 kJ/mol

F[CH2:1][CH2:2]C#[N:3].O=[N+:4]=[O:5]>>O=[N+:4]([N:3]=C=[CH2:2])[O:5][CH2:1]F
broken C1-C2; formed C1-O5, N3-N4
barrier 314 ± 2 kJ/mol, energy change 133 ± 2 kJ/mol

F[CH3:1].O=[N+:2]=O>>F[CH2+:1].O=[NH+:2][O-]
broken C1-H3; formed H3-N2
barrier 194 ± 1 kJ/mol, energy change 150 ± 2 kJ/mol

F[CH3:1].O=[N+]=[O:2]>>F[CH2+:1].O=N[OH:2]
broken C1-H3; formed H3-O2
barrier 249 ± 8 kJ/mol, energy change 110 ± 2 kJ/mol

O=[N+:3]=[O:4].[CH3:1][F:2]>>O=[N+:3]([F:2])[O:4][CH3:1]
broken C1-F2; formed C1-O4, F2-N3
barrier 274 ± 2 kJ/mol, energy change 129 ± 1 kJ/mol

C[C:2](=O)[O:1]CF.O=[N+:3]=O>>C[C:2]#[O+].O=[N+:3]([O-])[O:1]CF
broken O1-C2; formed O1-N3
barrier 64 ± 3 kJ/mol, energy change 27 ± 3 kJ/mol

F[CH:3](F)[CH2:1][F:2].[OH+]=[CH2:4]>>F[C+:3](F)[CH3:1].O[CH2:4][F:2]
broken C1-F2, C3-H5; formed C1-H5, F2-C4
barrier 183 ± 2 kJ/mol, energy change -22 ± 2 kJ/mol

[CH2:3]=[OH+:4].[CH3:1][F:2]>>[CH3:1][OH+:4][CH2:3][F:2]
broken C1-F2; formed C1-O4, F2-C3
barrier 143 ± 1 kJ/mol, energy change -40 ± 1 kJ/mol

[CH3:1][F:2].[OH+]=[CH2:3]>>[CH4:1].[OH+]=[CH:3][F:2]
broken C1-F2, C3-H4; formed C1-H4, F2-C3
barrier 209 ± 1 kJ/mol, energy change -6 ± 1 kJ/mol

F[CH3:1].[OH+]=[CH2:2]>>[H:3][H:4].[OH+]=[CH:2][CH2:1]F
broken C1-H3, C2-H4; formed C1-C2, H3-H4
barrier 212 ± 1 kJ/mol, energy change 79 ± 1 kJ/mol

C=[OH+:2].F[CH3:1]>>C=[O+:2][CH2:1]F.[H:3][H:4]
broken C1-H3, O2-H4; formed C1-O2, H3-H4
barrier 268 ± 1 kJ/mol, energy change 120 ± 1 kJ/mol

F[CH2:1]Br.[OH+]=[CH2:2]>>F[CH+:1]Br.O[CH3:2]
broken C1-H3; formed H3-C2
barrier 145 ± 2 kJ/mol, energy change 109 ± 1 kJ/mol

Br[CH2:1][F:2].[OH+]=[CH2:3]>>Br[CH3:1].[OH+]=[CH:3][F:2]
broken C1-F2, C3-H4; formed C1-H4, F2-C3
barrier 159 ± 2 kJ/mol, energy change -48 ± 2 kJ/mol

F[CH2:1]Br.[CH2:2]=[OH+:3]>>F[CH:1](Br)[CH2:2][OH2+:3]
broken C1-H4; formed C1-C2, H4-O3
barrier 246 ± 2 kJ/mol, energy change -36 ± 1 kJ/mol

F[CH2:1][F:2].[CH2:3]=[OH+:4]>>F[CH2:1][OH+:4][CH2:3][F:2]
broken C1-F2; formed C1-O4, F2-C3
barrier 122 ± 1 kJ/mol, energy change 2 ± 1 kJ/mol

C=[OH+:3].F[CH2:1][F:2]>>C=[O+:3][CH2:1]F.[FH:2]
broken C1-F2, O3-H4; formed C1-O3, F2-H4
barrier 154 ± 1 kJ/mol, energy change -18 ± 1 kJ/mol

C=[OH+:2].F[CH2:1]F>>C=[O+:2][CH:1](F)F.[H:3][H:4]
broken C1-H3, O2-H4; formed C1-O2, H3-H4
barrier 253 ± 1 kJ/mol, energy change 117 ± 2 kJ/mol

F[CH2:1][F:2].[OH+]=[CH2:3]>>[FH:2].[OH+]=[CH:3][CH2:1]F
broken C1-F2, C3-H4; formed C1-C3, F2-H4
barrier 359 ± 2 kJ/mol, energy change -60 ± 1 kJ/mol

C([CH2:1][F:2])[NH2:3].C[C+:4](C)C>>C1[CH2:1][NH2+:3]1.C[C:4](C)(C)[F:2]
broken C1-F2; formed C1-N3, F2-C4
barrier 18 ± 2 kJ/mol, energy change -84 ± 2 kJ/mol

C([CH2:1][F:2])[NH2:3].C[C+](C)[CH3:4]>>C1[CH2:1][NH2+:3]1.CC(C)=[CH2:4].[FH:2]
broken C1-F2, C4-H5; formed C1-N3, F2-H5
barrier 92 ± 2 kJ/mol, energy change -34 ± 2 kJ/mol

C[C+:2](C)C.FCOc1cccc[cH:1]1>>C[C:2](C)(C)[CH:1]1C=CC=C/C1=[O+]/CF
formed C1-C2
barrier 13 ± 4 kJ/mol, energy change -4 ± 4 kJ/mol

C[C+:2](C)C.F[CH2:1]Oc1ccccc1>>C[CH:2](C)C.F/[CH:1]=[O+]/c1ccccc1
broken C1-H3; formed H3-C2
barrier 88 ± 4 kJ/mol, energy change 58 ± 4 kJ/mol

C[C+:4](C)C.O[CH2:3][CH2:1][F:2]>>C[C:4](C)(C)[F:2].[OH+]=[CH:3][CH3:1]
broken C1-F2, C3-H5; formed C1-H5, F2-C4
barrier 96 ± 2 kJ/mol, energy change -53 ± 2 kJ/mol

C[C+](C)[CH3:4].O[CH2:3][CH2:1][F:2]>>CC(C)=[CH2:4].[FH:2].[OH+]=[CH:3][CH3:1]
broken C1-F2, C3-H5, C4-H6; formed C1-H5, F2-H6
barrier 154 ± 2 kJ/mol, energy change -3 ± 2 kJ/mol

C[C+:4](C)[CH3:3].O[CH2:1][F:2]>>C[CH:4](C)[CH2:3][F:2].[OH+]=[CH2:1]
broken C1-F2, C3-H5; formed F2-C3, C4-H5
barrier 93 ± 2 kJ/mol, energy change 66 ± 2 kJ/mol

C[C+:5](C)[CH3:4].[CH2:1]([F:2])[OH:3]>>C[C:5]1(C)[CH2:1][OH+:3]1.[F:2][CH3:4]
broken C1-F2, C4-C5; formed C1-C5, F2-C4, O3-C5
barrier 367 ± 2 kJ/mol, energy change 58 ± 2 kJ/mol